Computed reactions, easiest found (electronic energies, gas phase; products apart; machine-learned potential)

reaction, reaction energy, barrier (kcal/mol)
C/N=C(\[SiH2]C)PC >> CN/C([SiH2]C)=P/C  -5.0 ± 0.5  41.0 ± 0.5
C/N=C(\[SiH2]C)PC >> C/N=C/P(C)[SiH2]C  -8.4 ± 0.5  51.0 ± 2.1
C/N=C(\[SiH2]C)PC >> C[SiH2]C(=P)N(C)C  2.5 ± 0.5  71.8 ± 0.5
C/N=C(\[SiH2]C)PC >> C.C=NC(=[SiH2])PC  43.9 ± 0.5  80.0 ± 0.5